Calculated barriers (gas phase, no zero-point energy; relative to separate molecules; closed-shell steps only)

FC(CCl)OOS
→ O=[SH+].[O-]C(F)CCl: activation energy 8 ± 2 kcal/mol  (dissociation)

COC(C)(SN)C(C)=C=S
→ COC1(C)S[NH2+]C([S-])=C1C: activation energy 7 ± 1 kcal/mol  (ring closure (ring of 5))
→ CC1=C(S)COC1(C)SN: activation energy 47 ± 1 kcal/mol
→ C=C(SN)C(C)=C=S.CO: activation energy 65 ± 1 kcal/mol  (loss of methanol)
→ CO/C(SN)=C(/C)C(C)=S: activation energy 67 ± 1 kcal/mol  ([1,3] shift of a group)

CNN(CN)C(C)N
→ C=[NH2+].CN[N-]C(C)N: activation energy 61 ± 2 kcal/mol  (dissociation)
→ CC(N)/N=C/N.CN: activation energy 71 ± 1 kcal/mol  (loss of methylamine)

C/N=C1/NC1F.ON1C[C@@H]2C[C@@H]21
→ CNC1=NC1F.ON1C[C@@H]2C[C@@H]21: activation energy 20 ± 1 kcal/mol

CC1=NN(C(C)(C)O)CN1
→ CC(C)=O.CC1=[NH+]C[N-]N1: activation energy 45 ± 1 kcal/mol  (loss of acetone)
→ CC(C)=O.CC1=NNCN1: activation energy 47 ± 1 kcal/mol  (loss of acetone)
→ CC1=N[NH+](C(C)(C)O)C[N-]1: activation energy 55 ± 1 kcal/mol  (hydrogen shift)
→ CC(C)=O.CC1N=NCN1: activation energy 59 ± 1 kcal/mol  (loss of acetone)
→ C=[NH+][C-](C)/N=N/C(C)(C)O: activation energy 67 ± 1 kcal/mol  (ring opening)
→ C=C(C)N1CNC(C)=N1.O: activation energy 75 ± 1 kcal/mol  (loss of water)
→ CC1=[NH+][CH-]N(C(C)(C)O)N1: activation energy 82 ± 1 kcal/mol  (hydrogen shift)
→ C.CC(=O)N1CNC(C)=N1: activation energy 83 ± 1 kcal/mol  (loss of methane)
→ C=C1[N-]N(C(C)(C)O)C[NH2+]1: activation energy 88 ± 1 kcal/mol  ([1,3] hydrogen shift)

CC[C@@H]1SC[C@@]1(C)O
→ C=C(C)O.CCC=S: activation energy 69 ± 2 kcal/mol  (retro-[2+2] cycloaddition)
→ CCC1=C(C)CS1.O: activation energy 76 ± 1 kcal/mol  (loss of water)
→ CCC(SC)C(C)=O: activation energy 77 ± 1 kcal/mol
→ CCCSCC(C)=O: activation energy 78 ± 1 kcal/mol